Isomers, calculated energies in eV (electronic energies, gas phase; best shapes found)

CCCCCOC(C)=O < C[C@@]1(O)CCC[C@H]1CO < CC(=O)CCCCCO < C/C(O)=C/CCCCO < C=C(O)CCCCCO
0.00, 0.37 ± 0.02, 0.53 ± 0.02, 0.99 ± 0.02, 1.08 ± 0.02

C=[N+]1[BH-](F)SN1C < CN1SBN1CF < CN/[N+]([BH-]=S)=C/F < C/N=[N+](\[BH-]=S)CF < C[N+]12S[BH-]1N2CF
0.00, 0.70 ± 0.02, 1.03 ± 0.02, 1.32 ± 0.02, 2.00 ± 0.02

C=C=NC#CC1CCN=C1Cl < C=C1N=C=C2[C@@H]3CCN1[C@]23Cl < C=[C-][NH+]=C=C=C1CCN=C1Cl
0.00, 1.12 ± 0.03, 1.72 ± 0.03

CC/C=N/C(=C\C=O)CC < CC/C=N\C(=C/C=O)CC < C/C=C/N=C(\CC)CC=O < C/C=C/N=C(/C=C/O)CC < C/C=C/N1C(CC)=CC1O < CC[C@@H]1N2C(O)=C[C@]12CC
0.00, 0.07 ± 0.03, 0.17 ± 0.03, 0.33 ± 0.03, 1.06 ± 0.03, 1.61 ± 0.03

S=CC1=CCC1 < C#CCCC=S < C1=C2CCC2S1
0.00, 0.49 ± 0.02, 0.94 ± 0.02

COC(=O)CCC(=O)F < COC(=O)C/C=C(\O)F < C/C=C(/F)OC(=O)OC < COC1(O)CC=C(F)O1
0.00, 0.90 ± 0.03, 1.19 ± 0.03, 1.56 ± 0.03